Computed reactions and their energies (gas phase, electronic energies; relative to separate molecules; products apart, ions in contact; closed-shell steps only; from a machine-learned potential, ±3 kJ/mol)

reaction, reaction energy (kJ/mol)
COCOC/C=[O+]/c1ccccc1 -> C=O.COC/C=[O+]/c1ccccc1 | 18
COCOC/C=[O+]/c1ccccc1 -> C.O=COC/C=[O+]/c1ccccc1 | -10
CP(C#CNN)C(N)F -> CP(C#CNN)C=N.F | 56
CP(C#CNN)C(N)F -> CP=C=CNN.N=CF | 71
CP(C#CNN)C(N)F -> CP(#C/C=N\N)C(N)F | 103
CP(C#CNN)C(N)F -> CP(/C=[C-]/[NH+]=N)C(N)F | 80
CCC[C@](F)(CCl)[C@@H](O)F -> CCCC(F)(C=O)CCl.F | 57
CCC[C@](F)(CCl)[C@@H](O)F -> CC/C=C(\CCl)C(O)F.F | 59
CCC[C@](F)(CCl)[C@@H](O)F -> CCCC(F)CCl.O=CF | 40
CCC[C@](F)(CCl)[C@@H](O)F -> CCC[C@](O)(F)[C@@H](F)CCl | -4
CC/C(F)=C(/C)C=N -> C/C=C(F)/C(C)=C\N | 3
CC/C(F)=C(/C)C=N -> CCC1(F)NC=C1C | 67
CC/C(F)=C(/C)C=N -> CC=C=C(C)C=N.F | 105
CC/C(F)=C(/C)C=N -> CC[C@H](F)[C@@]1(C)C=N1 | 112
CC/C(F)=C(/C)C=N -> CC1=CN[C@H](C)[C@@H]1F | -29
CC/C(F)=C(/C)C=N -> CC1=C(F)CCC1N | -35
CC/C(F)=C(/C)C=N -> C#N.C/C=C(\F)CC | 53
CC(C)(C)O.CC(N)C=O -> C[C@H](N)[C@H](O)OC(C)(C)C | -54
CC(C)(C)O.CC(N)C=O -> CC(C)(C)OC=O.CCN | -37
C=CN1OCNC=C1C -> C=C/N=C(/C)C=N.C=O | -29
C=CN1OCNC=C1C -> C=CN(O)/C(C)=C\N=C | 36
C=CN1OCNC=C1C -> C#C.CC1=NOCNC1 | 131